COC(=O)CS(=O)(=O)Cl with 13 partners: lowest computed barriers found (gas phase, electronic energies; relative to separate molecules; products apart, ions in contact; closed-shell steps only; ±0.8 kcal/mol)

barrier and reaction energy in kcal/mol
dimethylamine → CO/C([O-])=C/S(=O)(=O)Cl.C[NH2+]C   6.2   -4.6
formic acid → COC(O)(CS(=O)(=O)Cl)OC=O   15.5   3.5
hydrogen bromide → COC(O)(Br)CS(=O)(=O)Cl   20.5   2.4
phosphaethene → CO/C(=C/S(=O)(=O)Cl)OPC   25.9   -11.8
diazomethane → COC1(CS(=O)(=O)Cl)N=NCO1   28.7   -7.6
hydrogen chloride → CO.O=C(Cl)CS(=O)(=O)Cl   36.4   16.9
methanethiol → COC(O)(CS(=O)(=O)Cl)SC   40.4   0.1
silane → COC(CS(=O)(=O)Cl)O[SiH3]   41.2   -26.8
isoprene → C=CC(C)(C)OS(=O)(Cl)=CC(=O)OC   41.5   24.3
hydrogen cyanide → CO/C(=C/S(=O)(=O)Cl)OC=N   45.4   15.5
phenol → COC(=O)CS(=O)(O)(Cl)Oc1ccccc1   49.1   41.2
phosphine → COC(O)(P)CS(=O)(=O)Cl   55.9   5.4
1-methoxybutadiene → C=CC(COC)OS(=O)(Cl)=CC(=O)OC   58.9   30.5